Computed barriers and reaction energies (gas phase, no zero-point energy; relative to separate molecules; products apart, ions in contact; machine-learned potential)

C[C:1]1(C=[NH:2])CS[CH2:3][O:4]1>>C/[C:1](=C/[NH2:2])CS[CH:3]=[O:4]
broken C1–O4, C3–H5; formed N2–H5
barrier 52 ± 1 kcal/mol, ΔE = -6 ± 1 kcal/mol

N=C[C:2]1([CH3:1])CSC[O:3]1>>N=C[C:2](CSC[OH:3])=[CH2:1]
broken C1–H4, C2–O3; formed O3–H4
barrier 66 ± 1 kcal/mol, ΔE = 14 ± 1 kcal/mol

C[C:1]1([CH:2]=[NH:3])CS[CH2:4][O:5]1>>C[C:1]1(CS[CH:4]=[O:5])[CH2:2][NH:3]1
broken C1–O5, C4–H6; formed C1–N3, C2–H6
barrier 70 ± 2 kcal/mol, ΔE = 7 ± 1 kcal/mol

C[C:1]1([CH:2]=N)CSC[O:3]1>>C[C:1](CSC[OH:3])=[C:2]=N
broken C1–O3, C2–H4; formed O3–H4
barrier 84 ± 1 kcal/mol, ΔE = 17 ± 1 kcal/mol

C[C:1]1([CH:2]=[NH:3])CSCO1>>C[CH:1]1CSCO1.[CH:2]#[N:3]
broken C1–C2, N3–H4; formed C1–H4
barrier 100 ± 1 kcal/mol, ΔE = 9 ± 1 kcal/mol


C1=C[C:2](C[OH:1])([CH2:3][OH:4])[S+]=C1>>[CH2:3]=[O:4].c1cs[c:2](C[OH2+:1])c1
broken C2–C3, O4–H5; formed O1–H5
barrier 14 ± 1 kcal/mol, ΔE = 5 ± 1 kcal/mol


C[C:1]1=C[CH:2]([Cl:3])CO1>>C[C:1]1([Cl:3])C=[CH:2]CO1
broken C2–Cl3; formed C1–Cl3
barrier 30 ± 1 kcal/mol, ΔE = 2 ± 1 kcal/mol

CC1=C[CH:1]([Cl:2])[CH2:3]O1>>Cc1c[cH:1][cH:3]o1.[ClH:2]
broken C1–Cl2, C3–H4; formed Cl2–H4
barrier 32 ± 1 kcal/mol, ΔE = 2 ± 1 kcal/mol

CC1=C[CH:1]([Cl:2])[CH2:3]O1>>CC1=C[CH2:1][CH:3]([Cl:2])O1
broken C1–Cl2, C3–H4; formed C1–H4, Cl2–C3
barrier 60 ± 1 kcal/mol, ΔE = -1 ± 1 kcal/mol

CC1=[CH:1]C(Cl)[CH2:2][O:3]1>>CC([C@@H:1]1[C@H](Cl)[CH2:2]1)=[O:3]
broken C2–O3; formed C1–C2
barrier 60 ± 1 kcal/mol, ΔE = 9 ± 1 kcal/mol


COC=[C:1]=N[NH2:2].N=C[C:3](SN)=[O:4]>>CO/C=[C:1](\N=[NH:2])[C:3](C=N)(SN)[OH:4]
broken N2–H5; formed C1–C3, H5–O4
barrier 18 ± 1 kcal/mol, ΔE = -21 ± 1 kcal/mol

CO[CH:1]=C=N[NH2:2].NSC(=O)[CH:4]=[NH:3]>>CO[C@@H:1](C#[N+][NH-:2])[C@H:4](C(=O)SN)[NH2:3]
broken N2–H5; formed C1–C4, H5–N3
barrier 28 ± 1 kcal/mol, ΔE = -20 ± 1 kcal/mol

CO[CH:1]=[C:2]=NN.N=CC(=O)S[NH2:3]>>CO[CH2:1]/[C:2](=N/N)[NH:3]SC(=O)C=N
broken N3–H4; formed C1–H4, C2–N3
barrier 39 ± 1 kcal/mol, ΔE = -38 ± 1 kcal/mol


O([CH:4]=[CH2:3])[O:5][F:6].SCOC[CH:2]=[S:1]>>SCOC[C@@H:2]1[S:1][CH2:3][C@@H:4]([F:6])O[O:5]1
broken O5–F6; formed S1–C3, C2–O5, C4–F6
barrier 18 ± 1 kcal/mol, ΔE = -111 ± 1 kcal/mol

FOO[CH:4]=[CH2:3].SCO[CH2:2]C=[S:1]>>FOO[CH2:4][CH2:3][S:1]/C=[CH:2]/OCS
broken C2–H5; formed S1–C3, H5–C4
barrier 27 ± 1 kcal/mol, ΔE = -26 ± 1 kcal/mol


C/C=N/C[CH:4]=[CH2:3].O/[N:1]=C\[NH:2]O>>C/C=N/C[CH:4]([N:1](O)/C=[N:2]\O)[CH3:3]
broken N2–H5; formed N1–C4, H5–C3
barrier 35 ± 1 kcal/mol, ΔE = -27 ± 1 kcal/mol